Lowest calculated barriers found (electronic energies, gas phase; products apart; closed-shell steps only; ±0.6 kcal/mol)

reaction, reaction energy, barrier (kcal/mol)
CCC(CC)N(O)CO -> CCC(CC)=NCO.O | -24.6 | 61.0
CCC(CC)N(O)CO -> CCC(CC)/N=C\O.O | -31.6 | 61.2
CCC(CC)N(O)CO -> CCCCC.O=NCO | 23.8 | 104.0